Calculated barriers (electronic energies, gas phase; relative to separate molecules; closed-shell steps only; machine-learned potential)

reaction, barrier (eV)
C=[N+](C)[BH-](C)C>>CB(C)N(C)C  1.27 ± 0.02
C=[N+](C)[BH-](C)C>>CBN(C)CC  1.88 ± 0.02
C=[N+](C)[BH-](C)C>>C/N=C/B(C)C.[H][H]  2.42 ± 0.02
C=[N+](C)[BH-](C)C>>C.C=[N+]([CH2-])BC  2.98 ± 0.02
C=[N+](C)[BH-](C)C>>C[BH-]1C[N+]1(C)C  3.08 ± 0.02
C=[N+](C)[BH-](C)C>>C.C=NB(C)C  3.58 ± 0.02
C=NN(C)CCC(C)=C=O>>C#N.CNCCC(C)=C=O  2.45 ± 0.03
CC(F)N=C=C(O)F>>CC(F)[NH+]=C=C([O-])F  1.18 ± 0.02
CC(F)N=C=C(O)F>>C=CF.N#CC(O)F  1.73 ± 0.03
CC(F)N=C=C(O)F>>CC(F)/N=C/C(=O)F  1.77 ± 0.02
CC(F)N=C=C(O)F>>CC(F)N=C=C=O.F  2.34 ± 0.03
CC(F)N=C=C(O)F>>C=CN=C=C(O)F.F  2.66 ± 0.02
CCONC1=CC(C)CC1>>CCO/N=C1\CCC(C)C1  2.70 ± 0.03
CCONC1=CC(C)CC1>>C.CCONC1=CCC=C1  3.44 ± 0.03
N#CC1=CCO1.O=c1oscc1O>>N#C[C@@]1([C@H]2SOC(=O)C2=O)CCO1  1.16 ± 0.04
N#CC1=CCO1.O=c1oscc1O>>N#C[C@@]1([C@@H]2SOC(=O)C2=O)CCO1  1.16 ± 0.04
N#CC1=CCO1.O=c1oscc1O>>N=C(C1=CCO1)C1SOC(=O)C1=O  1.26 ± 0.04
N#CC1=CCO1.O=c1oscc1O>>OC1=CSO[C@@]12N=C=C1OC[C@H]1O2  2.77 ± 0.04
CO[C@@H]1NOC[C@H]1C>>CC1C=NOC1.CO  2.43 ± 0.02
CO[C@@H]1NOC[C@H]1C>>CC1=CNOC1.CO  2.86 ± 0.02
CO[C@@H]1NOC[C@H]1C>>CO/C=C(\C)CON  3.62 ± 0.09